Computed reactions and their energies (gas phase, electronic energies; relative to the pair in contact; products in contact; from a machine-learned potential)

Fc1ccc(CCl)cc1.[N-]=[N+]=[N-]
→ C=C1C=CC(F)=CC1N=[N+]=[N-].[Cl-]: ΔE = 17.7 ± 0.8 kcal/mol
→ F[C@@]12C=CC(CCl)=C[C@@H]1[N-]N=N2: ΔE = 21.9 ± 0.9 kcal/mol
→ F[C@@]12C=CC(CCl)=C[C@@H]1N=N[N-]2: ΔE = 21.9 ± 0.9 kcal/mol
→ FC1=C[C@@H]2N=N[N-][C@]2(CCl)C=C1: ΔE = 26.7 ± 0.8 kcal/mol
→ FC1=C[C@@H]2[N-]N=N[C@]2(CCl)C=C1: ΔE = 26.7 ± 0.8 kcal/mol
→ FC1=CC=C(CCl)[C@@H]2[N-]N=N[C@H]12: ΔE = 28.6 ± 0.8 kcal/mol
→ FC1=C[C@@H]2[N-][C@]2(CCl)C=C1.N#N: ΔE = 13.8 ± 0.9 kcal/mol

CCCCl.[BH4-]
→ B.CCC.[Cl-]: ΔE = -10.8 ± 0.4 kcal/mol

COCCCl.[BH4-]
→ B.CCOC.[Cl-]: ΔE = -10.7 ± 0.4 kcal/mol
→ B.C.[O-]CCCl: ΔE = 24.6 ± 0.4 kcal/mol
→ B.CCCl.C[O-]: ΔE = 33.2 ± 0.4 kcal/mol
→ BOCCCl.[CH3-].[H][H]: ΔE = 32.6 ± 0.4 kcal/mol